Calculated reactions, lowest barriers found (gas phase, electronic energies; reactants and products apart; closed-shell steps only)

reactant: C[C@H]1SN=C(F)[C@]1(C)Cl
product: Cc1snc(F)c1C.Cl
barrier: 41 ± 1 kcal/mol
reaction energy: -7 ± 1 kcal/mol

reactant: C[C@H]1SN=C(F)[C@]1(C)Cl
product: C=C1C(F)=NSC1C.Cl
barrier: 47 ± 1 kcal/mol
reaction energy: 15 ± 1 kcal/mol

reactant: C[C@H]1SN=C(F)[C@]1(C)Cl
product: C=CC(C)(Cl)/C(F)=N\S
barrier: 72 ± 1 kcal/mol
reaction energy: 26 ± 1 kcal/mol


reactant: CC1=C(N)OCOC1
product: C=C(C)C(N)=O.C=O
barrier: 29 ± 1 kcal/mol
reaction energy: 3 ± 1 kcal/mol

reactant: CC1=C(N)OCOC1
product: CC1COCOC1=N
barrier: 65 ± 1 kcal/mol
reaction energy: -6 ± 1 kcal/mol

reactant: CC1=C(N)OCOC1
product: CC(=C=N)COCO
barrier: 67 ± 1 kcal/mol
reaction energy: 24 ± 1 kcal/mol

reactant: CC1=C(N)OCOC1
product: CC1=COCOC1=N.[H][H]
barrier: 91 ± 1 kcal/mol
reaction energy: 23 ± 1 kcal/mol


reactant: CC/C(C)=C(\C)CO
product: C=C(C)C(=C)CC.O
barrier: 66 ± 1 kcal/mol
reaction energy: 7 ± 1 kcal/mol

reactant: CC/C(C)=C(\C)CO
product: CC[C@H](C)[C@@]1(C)CO1
barrier: 71 ± 1 kcal/mol
reaction energy: 7 ± 1 kcal/mol

reactant: CC/C(C)=C(\C)CO
product: C.C=C(C)C(=C)CO
barrier: 80 ± 2 kcal/mol
reaction energy: 17 ± 1 kcal/mol

reactant: CC/C(C)=C(\C)CO
product: C=C(C)/C(C)=C/C.O
barrier: 80 ± 1 kcal/mol
reaction energy: 6 ± 1 kcal/mol

reactant: CC/C(C)=C(\C)CO
product: C/C=C(/C)CC.C=O
barrier: 81 ± 2 kcal/mol
reaction energy: 18 ± 1 kcal/mol


reactant: CCC1(Cl)OO1.OC=C=S
product: CCC(=O)OC(O)C(=S)Cl
barrier: 1 ± 1 kcal/mol
reaction energy: -115 ± 1 kcal/mol

reactant: CCC1(Cl)OO1.OC=C=S
product: CCC(=O)Cl.O/C=C1/OS1
barrier: 11 ± 2 kcal/mol
reaction energy: -50 ± 1 kcal/mol


reactant: CC1=C(F)C(C)C1
product: C=C(C)/C(F)=C/C
barrier: 36 ± 1 kcal/mol
reaction energy: -9 ± 1 kcal/mol

reactant: CC1=C(F)C(C)C1
product: C=C(C)/C(F)=C\C
barrier: 41 ± 1 kcal/mol
reaction energy: -5 ± 1 kcal/mol

reactant: CC1=C(F)C(C)C1
product: C[C@H]1C[C@@H]2C[C@@]21F
barrier: 85 ± 1 kcal/mol
reaction energy: 11 ± 1 kcal/mol


reactant: N[C@H]1O[C@]2(S)C[C@@H]2P1O
product: N[C@@H](O)P(O)[C@H]1CC1=S
barrier: 41 ± 1 kcal/mol
reaction energy: 16 ± 1 kcal/mol

reactant: N[C@H]1O[C@]2(S)C[C@@H]2P1O
product: C[C@H]1C(=S)O[C@H](N)P1O
barrier: 53 ± 2 kcal/mol
reaction energy: -22 ± 1 kcal/mol

reactant: N[C@H]1O[C@]2(S)C[C@@H]2P1O
product: N=CO[C@]1(S)C[C@@H]1PO
barrier: 57 ± 1 kcal/mol
reaction energy: 10 ± 1 kcal/mol

reactant: N[C@H]1O[C@]2(S)C[C@@H]2P1O
product: NC1OC(=S)CCP1O
barrier: 59 ± 1 kcal/mol
reaction energy: -19 ± 1 kcal/mol

reactant: N[C@H]1O[C@]2(S)C[C@@H]2P1O
product: NC(OC1(S)CC1)P=O
barrier: 67 ± 1 kcal/mol
reaction energy: 19 ± 1 kcal/mol

reactant: N[C@H]1O[C@]2(S)C[C@@H]2P1O
product: N[C@@H](O)P(O)[C@H]1C=C1S
barrier: 81 ± 1 kcal/mol
reaction energy: 34 ± 1 kcal/mol